Isomers by computed energy, kcal/mol (gas phase, electronic energies; best shapes found; ±0.6 kcal/mol)

CC1(O)CCCC1=O  0
C=CC(C)(O)C(C)=O  19
C=CC(C)(O)C(=C)O  30
C=C1O[C@H](C)[C@]1(C)O  33

S=C1CCNCCO1  0
C=COC(=S)CCN  7
C=CO/C(S)=C/CN  23
C=COC1(S)CCN1  25
C=CO/C([S-])=C\C[NH3+]  40